Calculated reaction energies (gas phase, no zero-point energy; products apart; from a machine-learned potential, ±2 kJ/mol)

NC[C:1](OC[SiH3:3])=[S:2] → NC[CH:1]1OC[SiH2:3][S:2]1 (rearrangement): broken Si3-H4; formed C1-H4, S2-Si3; ΔE -105 kJ/mol

NCC(=[S:1])[O:2][CH2:3][SiH3:4] → NCC([SH:1])=[O:2].[CH2:3]=[SiH2:4] (fragmentation): broken O2-C3, Si4-H5; formed S1-H5; ΔE 107 kJ/mol

[SiH3][CH2:2][O:1]C(=S)C[NH2:3] → [SiH3][CH2:2][NH:3]CC(=S)[OH:1] (rearrangement): broken O1-C2, N3-H4; formed O1-H4, C2-N3; ΔE -23 kJ/mol

N[CH2:1]C(OC[SiH3])=[S:2] → N/[CH:1]=C(\OC[SiH3])[SH:2] ([1,3] hydrogen shift): broken C1-H3; formed S2-H3; ΔE 44 kJ/mol

NCC(=S)[O:1][CH2:2][SiH3:3] → NCC(=S)[O:1][SiH2:3][CH3:2] (rearrangement): broken O1-C2, Si3-H4; formed O1-Si3, C2-H4; ΔE -199 kJ/mol

NC[C:1](=S)[O:2][CH2:3][SiH3] → NC[CH:1]=S.[SiH3][CH:3]=[O:2] (fragmentation): broken C1-O2, C3-H4; formed C1-H4; ΔE 122 kJ/mol

CC(=[S:1])[O:2][CH2:3]C(C)=[CH2:4] → CC([S:1][CH2:4]C(C)=[CH2:3])=[O:2] ([3,3] sigmatropic shift): broken O2-C3; formed S1-C4; ΔE -55 kJ/mol

C[C:1](OCC([CH3:3])=[CH2:4])=[S:2] → C[C:1]1([SH:2])OCC(=[CH2:3])[CH2:4]1 (rearrangement): broken C3-H5; formed C1-C4, S2-H5; ΔE -3 kJ/mol

C=C(C)C[O:3][C:2](=S)[CH3:1] → C=C(C)C[OH:3].S=[C:2]=[CH2:1] (fragmentation): broken C1-H4, C2-O3; formed O3-H4; ΔE 149 kJ/mol

CC(=[S:1])[O:2][CH2:3][SiH3] → CC([S:1][CH2:3][SiH3])=[O:2] ([1,3] shift of a group): broken O2-C3; formed S1-C3; ΔE -71 kJ/mol

CC(=[S:1])[O:2][CH2:3][SiH3:4] → CC([SH:1])=[O:2].[CH2:3]=[SiH2:4] (fragmentation): broken O2-C3, Si4-H5; formed S1-H5; ΔE 113 kJ/mol

[SiH3]COC([CH3:1])=[S:2] → [SiH3]COC(=[CH2:1])[SH:2] ([1,3] hydrogen shift): broken C1-H3; formed S2-H3; ΔE 75 kJ/mol

C[C:1](=S)[O:2][CH2:3][SiH3] → C[CH:1]=S.[SiH3][CH:3]=[O:2] (fragmentation): broken C1-O2, C3-H4; formed C1-H4; ΔE 125 kJ/mol

CC(=S)[O:1][CH2:2][SiH3:3] → CC(=S)[OH:1].[CH2:2]=[SiH2:3] (fragmentation): broken O1-C2, Si3-H4; formed O1-H4; ΔE 121 kJ/mol

S=C(OC[SiH3:2])[CH3:1] → S=C1OC[SiH2:2][CH2:1]1.[H:3][H:4] (loss of hydrogen): broken C1-H3, Si2-H4; formed C1-Si2, H3-H4; ΔE 78 kJ/mol